Computed reactions, easiest found (electronic energies, gas phase; reactants and products apart; closed-shell steps only)

{
  "reactant": "C#CC#CC.FC1=CCN=N1",
  "reactions_kcal_mol": [
    {
      "product": "CC#CC1=CC2CN1N=C2F",
      "barrier": 23.8,
      "reaction_energy": -25.8,
      "error": 0.8,
      "type": "[4+2] cycloaddition"
    },
    {
      "product": "C=C(C#CC)n1nccc1F",
      "barrier": 26.5,
      "reaction_energy": -54.8,
      "error": 0.8,
      "type": "addition"
    }
  ]
}

---

{
  "reactant": "C=C(N=C=O)ONC",
  "reactions_kcal_mol": [
    {
      "product": "C=N.CC(=O)N=C=O",
      "barrier": 24.6,
      "reaction_energy": -36.4,
      "error": 0.7
    },
    {
      "product": "Cc1nc(=O)n(C)o1",
      "barrier": 60.1,
      "reaction_energy": -30.2,
      "error": 0.6
    },
    {
      "product": "C=C1NC(=O)N(C)O1",
      "barrier": 62.2,
      "reaction_energy": -16.9,
      "error": 0.6
    }
  ]
}

---

{
  "reactant": "C=C=NOCCN(O)CC",
  "reactions_kcal_mol": [
    {
      "product": "CC#N.CCN(O)CC=O",
      "barrier": 21.2,
      "reaction_energy": -55.3,
      "error": 0.8
    },
    {
      "product": "C=C[N-]OC/C=[N+](/O)CC",
      "barrier": 57.8,
      "reaction_energy": 25.6,
      "error": 2.1,
      "type": "[1,5] hydrogen shift"
    },
    {
      "product": "C=C=NOCC/N=C/C.O",
      "barrier": 62.5,
      "reaction_energy": -25.6,
      "error": 0.7,
      "type": "loss of water"
    },
    {
      "product": "C=C=NO[CH-]C[NH+](O)CC",
      "barrier": 70.1,
      "reaction_energy": 65.3,
      "error": 0.8,
      "type": "[1,3] hydrogen shift"
    }
  ]
}

---

{
  "reactant": "C=CC(OC(=C)Cl)C(C)C",
  "reactions_kcal_mol": [
    {
      "product": "CC(C)/C=C/CCC(=O)Cl",
      "barrier": 23.7,
      "reaction_energy": -28.1,
      "error": 0.7,
      "type": "[3,3] sigmatropic shift"
    },
    {
      "product": "C=C=CC(C)C.CC(=O)Cl",
      "barrier": 47.6,
      "reaction_energy": 5.8,
      "error": 0.7
    },
    {
      "product": "C=C(Cl)O/C=C/C.C=CC",
      "barrier": 61.2,
      "reaction_energy": 25.1,
      "error": 0.7,
      "type": "loss of propene"
    }
  ]
}

---

{
  "reactant": "CC(C)C1(C)CC1=C=S",
  "reactions_kcal_mol": [
    {
      "product": "CC(C)=C(C)CC#CS",
      "barrier": 35.8,
      "reaction_energy": 2.2,
      "error": 0.7
    },
    {
      "product": "C=C1C(=S)C1(C)C(C)C",
      "barrier": 45.2,
      "reaction_energy": 8.5,
      "error": 2.1,
      "type": "[1,3] shift of a group"
    },
    {
      "product": "C/C(=C1/CC1=S)C(C)C",
      "barrier": 48.6,
      "reaction_energy": 6.3,
      "error": 2.1,
      "type": "[1,3] shift of a group"
    },
    {
      "product": "C=C(CC=C=S)C(C)C",
      "barrier": 58.1,
      "reaction_energy": -8.8,
      "error": 0.7
    },
    {
      "product": "CC(C)=C(C)CC=C=S",
      "barrier": 58.4,
      "reaction_energy": -10.6,
      "error": 0.7
    },
    {
      "product": "CC(C)C1CC#CSC1",
      "barrier": 66.2,
      "reaction_energy": 18.2,
      "error": 0.6
    },
    {
      "product": "C/C(=C/C#CS)C(C)C",
      "barrier": 81.7,
      "reaction_energy": -2.7,
      "error": 0.7
    }
  ]
}

---

{
  "reactant": "C=C=C1CC(=O)C(C)C1",
  "reactions_kcal_mol": [
    {
      "product": "C=C1C/C(=C/C)OC1=C",
      "barrier": 69.7,
      "reaction_energy": 1.6,
      "error": 2.0,
      "type": "[3,3] sigmatropic shift"
    },
    {
      "product": "C=C=C1C=C(O)C(C)C1",
      "barrier": 71.5,
      "reaction_energy": 7.0,
      "error": 0.4,
      "type": "[1,3] hydrogen shift"
    },
    {
      "product": "C=C[C@]12CC(=O)[C@@]1(C)C2",
      "barrier": 77.0,
      "reaction_energy": 10.5,
      "error": 2.0
    },
    {
      "product": "C=C1OCC#CCC1C",
      "barrier": 87.9,
      "reaction_energy": 45.4,
      "error": 0.4,
      "type": "[3,3] sigmatropic shift"
    }
  ]
}